Computed reactions, easiest found (gas phase, electronic energies; relative to the pair in contact; products in contact; machine-learned potential, ±0.6 kcal/mol)

reaction, reaction energy, barrier (kcal/mol)
NC(=O)CN=C=S.O=P([O-])(O)O >> NC(=O)C/N=C(/[S-])OP(=O)(O)O  +1.8  14.4
NC(=O)CN=C=S.O=P([O-])(O)O >> N#C[S-].NC(=O)COP(=O)(O)O  -8.7  65.9
CC(C)(C)CN=C=S.[Br-] >> CC(C)(C)CBr.N#C[S-]  +7.3  34.0
CC(=O)[O-].FCN=C=S >> CC(=O)O/C([S-])=N\CF  -0.8  8.5
CC(=O)[O-].FCN=C=S >> CC(=O)OCN=C=S.[F-]  +11.0  28.3
CC(=O)[O-].FCN=C=S >> C[C@]1(O)OC([S-])=N[C@H]1F  -7.0  41.0
CC(=O)[O-].FCN=C=S >> CC(=O)OCF.N#C[S-]  -17.8  58.6
CSCN=C=S.[CH2-]C#N >> CC#N.CS/C=N/[C-]=S  -7.0  8.7
CSCN=C=S.[CH2-]C#N >> CSCCC#N.N#C[S-]  -54.2  20.3
CSCN=C=S.[CH2-]C#N >> CCC#N.S=C=NC[S-]  -33.8  22.6
CSCN=C=S.[CH2-]C#N >> C[S-].N#CCCN=C=S  -20.7  23.9
CSCN=C=S.[CH2-]C#N >> CSCN([C-]=S)CC#N  +11.2  24.0
N#CCCN=C=S.[F-] >> F.N#C[CH-]CN=C=S  +4.4  4.9
N#CCCN=C=S.[F-] >> N#CCC/N=C(\F)[S-]  -9.4  6.2
N#CCCN=C=S.[F-] >> N#CCCF.N#C[S-]  -20.9  17.3
N#CCCN=C=S.[F-] >> C=N[C-]=S.N#CCF  +43.0  79.0
COCN=C=S.[Br-] >> COCBr.N#C[S-]  +4.4  17.2
COCN=C=S.[Br-] >> C=O.CBr.N#C[S-]  +8.6  38.2